Addition, calculated barrier and reaction energy (gas phase, electronic energies; relative to separate molecules; closed-shell steps only; machine-learned potential, ±0.8 kcal/mol)

(barrier, reaction energy; kcal/mol)
C/C(Cl)=C(/N)O.C[C@@]12C=C[C@@H]1N2 → C[C@@]12C[C@H]([C@@](C)(Cl)C(N)=O)[C@@H]1N2: 16.9, -66.4
CC1=C[SiH2]1.N=C(Cl)C#CBr → CC1=C[SiH]1NC(Cl)=C=CBr: 19.4, -50.0
C/C(Cl)=C(/N)O.C[C@@]12C=C[C@@H]1N2 → C[C@]12N[C@H]1C[C@@H]2[C@](C)(Cl)C(=N)O: 19.9, -51.4
CC(N)CSO.O=C1CC=CP1 → C[C@@H](CSO)N[C@@]1(O)CC=CP1: 25.8, -5.8
CS/N=C(/C)N.O=C(Cl)NO → C=C(N)N(SC)C(O)(Cl)NO: 29.6, 14.4
CCC1=C(S)C1.CNSC=O → CCC1=CC1(S)OCSNC: 40.7, -1.2
O=C=CC(P)Cl.OCC(O)CBr → O=C(C[C@@H](P)Cl)OC[C@H](O)CBr: 42.2, -37.8
C/N=C/N(C)N.F/C=C/C(S)N1OS1 → CN(N)CN(C)C(F)/C=C(/S)N1OS1: 44.8, -8.2
CN(C)SCO.PC(S)/C=C/Br → CN(C)SCO[C@@H](Br)C[C@H](P)S: 55.8, -18.2
CC1=CN=NC1.NCCC1CN1 → C[C@@H]1C=NN([C@@]2(CCN)CN2)C1: 61.6, -20.6